Calculated relative energies of isomers, kcal/mol (gas phase, no zero-point energy; best shapes found; machine-learned potential, ±0.6 kcal/mol)

C=C(F)/C=C\CN  0.0
N/C=C/C1(F)CC1  3.7
NCC(F)C1=CC1  33.0
NC[C@H]1[C@@H]2C[C@]12F  34.0

C[C@H]1ON[C@@](S)(C=O)S1  0.0
CC(S)ONC(=S)C=O  1.1
C[C@H]1ON[C@@]2(S1)S[C@H]2O  4.0
C[C@H]1O[NH2+][C@@]([S-])(C=O)S1  15.6
C=CONC(S)(S)C=O  21.9